Isomers by computed energy, kJ/mol (gas phase, no zero-point energy; best shapes found; machine-learned potential, ±4 kJ/mol)

| isomer | energy |
|---|---|
| [O-]CCCC(Cl)c1ccc(Cl)cc1 | 0 |
| OC[CH-]CC(Cl)c1ccc(Cl)cc1 | 119 |
| O[CH-]CCC(Cl)c1ccc(Cl)cc1 | 154 |